Easiest reactions found, calculated (gas phase, no zero-point energy; reactants and products apart; machine-learned potential)

{"reactant": "CC(C)N=O.NSC1=CC1=O", "reactions_kj_mol": [{"product": "CC(C)=NOC1(SN)CC1=O", "barrier": 130, "reaction_energy": -130, "error": 3, "type": "addition"}]}

---

{"reactant": "OCOCOC(O)Cl", "reactions_kj_mol": [{"product": "Cl.O=COCOCO", "barrier": 94, "reaction_energy": -3, "error": 2, "type": "loss of hydrogen chloride"}, {"product": "O=CCl.OCOCO", "barrier": 194, "reaction_energy": 39, "error": 2}, {"product": "C=O.OCOC(O)Cl", "barrier": 221, "reaction_energy": 64, "error": 2, "type": "loss of formaldehyde"}, {"product": "O=COCOC(O)Cl.[H][H]", "barrier": 358, "reaction_energy": 63, "error": 2, "type": "loss of hydrogen"}, {"product": "O=C(Cl)OCOCO.[H][H]", "barrier": 364, "reaction_energy": 53, "error": 2, "type": "loss of hydrogen"}]}

---

{"reactant": "C=C1CCCC(O)=C(O)C1", "reactions_kj_mol": [{"product": "C[C@@]12CCC[C@]1(O)C(=O)C2", "barrier": 145, "reaction_energy": -39, "error": 2}, {"product": "C[C@@]12CCCC(=O)[C@]1(O)C2", "barrier": 191, "reaction_energy": -39, "error": 2}, {"product": "O[C@@]12CCC[C@@]3(C1)C[C@@]23O", "barrier": 237, "reaction_energy": 133, "error": 2}]}